Lowest calculated barriers found (gas phase, no zero-point energy; products apart; closed-shell steps only)

reactant: CCO[C@H]1N[C@@H](C)[C@@]1(C)S
product: CCNC(OCC)C(C)=S
reaction energy: -3 ± 1 kcal/mol
barrier: 67 ± 1 kcal/mol

* * *

reactant: CCS/C=C(\O)CC
product: C=C.CCC(O)C=S
reaction energy: 33 ± 1 kcal/mol
barrier: 53 ± 1 kcal/mol

reactant: CCS/C=C(\O)CC
product: CC.CCC(=O)C=S
reaction energy: 19 ± 1 kcal/mol
barrier: 66 ± 1 kcal/mol

reactant: CCS/C=C(\O)CC
product: CC.CCSC=C=O
reaction energy: 22 ± 1 kcal/mol
barrier: 95 ± 1 kcal/mol

* * *

reactant: N/N=C1/O[SiH2]1
product: [O-]C1=N[NH2+][SiH2]1
reaction energy: -4 ± 1 kcal/mol
barrier: 26 ± 1 kcal/mol

* * *

reactant: CN[C@H]1O[C@H]1CCO
product: CN[C@H]1OCC[C@@H]1O
reaction energy: -22 ± 1 kcal/mol
barrier: 25 ± 1 kcal/mol

reactant: CN[C@H]1O[C@H]1CCO
product: C/N=C/C(O)CCO
reaction energy: -18 ± 1 kcal/mol
barrier: 29 ± 1 kcal/mol

reactant: CN[C@H]1O[C@H]1CCO
product: CNCC(=O)CCO
reaction energy: -23 ± 1 kcal/mol
barrier: 36 ± 1 kcal/mol

reactant: CN[C@H]1O[C@H]1CCO
product: CN/C=C(/O)CCO
reaction energy: -11 ± 1 kcal/mol
barrier: 53 ± 1 kcal/mol

reactant: CN[C@H]1O[C@H]1CCO
product: CNC1[C@@H](O)C[C@@H]1O
reaction energy: -7 ± 1 kcal/mol
barrier: 57 ± 1 kcal/mol

reactant: CN[C@H]1O[C@H]1CCO
product: CNC(=O)CCCO
reaction energy: -43 ± 1 kcal/mol
barrier: 62 ± 1 kcal/mol

reactant: CN[C@H]1O[C@H]1CCO
product: CNC(O)/C=C/CO
reaction energy: -10 ± 1 kcal/mol
barrier: 63 ± 1 kcal/mol

reactant: CN[C@H]1O[C@H]1CCO
product: C/N=C\C(O)CCO
reaction energy: -11 ± 1 kcal/mol
barrier: 65 ± 1 kcal/mol

* * *

reactant: C=C(N)[C@H](CC)[C@](C)(N)S
product: C=C(N)[C@H](CC)[C@](C)([NH3+])[S-]
reaction energy: 17 ± 1 kcal/mol
barrier: 31 ± 1 kcal/mol

reactant: C=C(N)[C@H](CC)[C@](C)(N)S
product: CC[C@H]1[C@@](C)(N)N[C@]1(C)S
reaction energy: 5 ± 1 kcal/mol
barrier: 56 ± 1 kcal/mol

reactant: C=C(N)[C@H](CC)[C@](C)(N)S
product: CC[C@@H](C(C)=N)[C@](C)(N)S
reaction energy: -4 ± 1 kcal/mol
barrier: 70 ± 1 kcal/mol

reactant: C=C(N)[C@H](CC)[C@](C)(N)S
product: C=C(N)C(CC)C(=C)N.S
reaction energy: 16 ± 1 kcal/mol
barrier: 70 ± 1 kcal/mol

* * *

reactant: C=CC(N)(P)C(C)=O
product: CC(=O)[C@]1(N)P[C@H]1C
reaction energy: -9 ± 1 kcal/mol
barrier: 58 ± 2 kcal/mol

reactant: C=CC(N)(P)C(C)=O
product: C/C=C(\N)P.C=C=O
reaction energy: 22 ± 1 kcal/mol
barrier: 65 ± 1 kcal/mol

reactant: C=CC(N)(P)C(C)=O
product: C=CC(N)=P.CC=O
reaction energy: 16 ± 1 kcal/mol
barrier: 66 ± 1 kcal/mol

reactant: C=CC(N)(P)C(C)=O
product: C=CC(N)(P)C(=C)O
reaction energy: 11 ± 1 kcal/mol
barrier: 68 ± 1 kcal/mol

reactant: C=CC(N)(P)C(C)=O
product: C=C[C@]1(N)PO[C@@H]1C
reaction energy: 1 ± 1 kcal/mol
barrier: 79 ± 1 kcal/mol

* * *

reactant: COCP(N)O[SiH3]
product: COCP=N.O[SiH3]
reaction energy: 46 ± 1 kcal/mol
barrier: 59 ± 1 kcal/mol

reactant: COCP(N)O[SiH3]
product: C=[PH](N)O[SiH2]OC
reaction energy: -23 ± 1 kcal/mol
barrier: 64 ± 1 kcal/mol

reactant: COCP(N)O[SiH3]
product: CO/C=P\N.O[SiH3]
reaction energy: 37 ± 1 kcal/mol
barrier: 65 ± 1 kcal/mol

reactant: COCP(N)O[SiH3]
product: COCPN.O=[SiH2]
reaction energy: 55 ± 1 kcal/mol
barrier: 67 ± 1 kcal/mol

reactant: COCP(N)O[SiH3]
product: COP(N)CO[SiH3]
reaction energy: 5 ± 1 kcal/mol
barrier: 71 ± 1 kcal/mol

* * *

reactant: ClC1CN=C(Br)C1
product: BrC1=NCC=C1.Cl
reaction energy: 14 ± 1 kcal/mol
barrier: 58 ± 1 kcal/mol

reactant: ClC1CN=C(Br)C1
product: BrC1=NC=CC1.Cl
reaction energy: 16 ± 1 kcal/mol
barrier: 60 ± 1 kcal/mol

reactant: ClC1CN=C(Br)C1
product: ClC1CCC(Br)=N1
reaction energy: -1 ± 1 kcal/mol
barrier: 73 ± 1 kcal/mol

reactant: ClC1CN=C(Br)C1
product: ClC1C=[NH+][C-](Br)C1
reaction energy: 36 ± 1 kcal/mol
barrier: 76 ± 1 kcal/mol

reactant: ClC1CN=C(Br)C1
product: ClC1CCN=C1Br
reaction energy: 1 ± 1 kcal/mol
barrier: 77 ± 1 kcal/mol

reactant: ClC1CN=C(Br)C1
product: ClCC1CC(Br)=N1
reaction energy: 21 ± 1 kcal/mol
barrier: 79 ± 1 kcal/mol

reactant: ClC1CN=C(Br)C1
product: Cl[C@H]1CN2[C@@H]1[C@H]2Br
reaction energy: 44 ± 1 kcal/mol
barrier: 81 ± 2 kcal/mol

reactant: ClC1CN=C(Br)C1
product: Cl[C@H]1CN2[C@H]1[C@@H]2Br
reaction energy: 44 ± 1 kcal/mol
barrier: 82 ± 2 kcal/mol

reactant: ClC1CN=C(Br)C1
product: ClCC1CN=C1Br
reaction energy: 23 ± 1 kcal/mol
barrier: 91 ± 1 kcal/mol

reactant: ClC1CN=C(Br)C1
product: C=N/C(Br)=C\CCl
reaction energy: 20 ± 1 kcal/mol
barrier: 97 ± 1 kcal/mol

reactant: ClC1CN=C(Br)C1
product: C=NC(Br)/C=C\Cl
reaction energy: 23 ± 1 kcal/mol
barrier: 100 ± 1 kcal/mol